Calculated reactions and barriers (electronic energies, gas phase; relative to separate molecules; products apart, ions in contact; closed-shell steps only; from a machine-learned potential)

reactant: C[C@@]12C=C1C(=O)C(=[O:1])[O:2][C@@H:3]2[OH:4]
product: CC1([CH:3]=[O:4])C=C1C(=O)C([OH:1])=[O:2]
bonds: broken O2–C3, O4–H5; formed O1–H5
reaction energy: -11.7 ± 0.5 kcal/mol
barrier: 29.9 ± 0.5 kcal/mol

reactant: C[C@:1]12C(=[CH:2]1)C(=O)C(=O)O[C@@H:3]2[OH:4]
product: C[C:1]1=C(C(=O)C(=O)O[CH:3]=[O:4])[CH2:2]1
bonds: broken C1–C3, O4–H5; formed C2–H5
reaction energy: -9.0 ± 0.4 kcal/mol
barrier: 44.1 ± 0.5 kcal/mol

reactant: C[C@]12C(=[CH:1]1)C(=[O:2])C(=O)O[C@@H]2[OH:3]
product: C[C@@]12C3=C([OH:2])C(=O)O[C@@H]1[O:3][C@H:1]32
bonds: broken O3–H4; formed C1–O3, O2–H4
reaction energy: 20.2 ± 0.5 kcal/mol
barrier: 48.2 ± 0.4 kcal/mol


reactant: CO/[C:1](=N/O)[BH-:2]1[CH:3](C)[OH+:4]1
product: CO/[C:1](=N/O)[CH:3](C)[BH:2][OH:4]
bonds: broken C1–B2, C3–O4; formed C1–C3
reaction energy: -43.2 ± 0.6 kcal/mol
barrier: 31.6 ± 0.6 kcal/mol

reactant: CO/C(=N/O)[BH-:1]1[CH:2](C)[OH+:3]1
product: CO/C(=N/O)[B:1]([CH2:2]C)[OH:3]
bonds: broken B1–H4, C2–O3; formed C2–H4
reaction energy: -50.1 ± 0.6 kcal/mol
barrier: 33.6 ± 0.6 kcal/mol

reactant: CO/[C:1](=N/O)[BH-:2]1C(C)[OH+:3]1
product: CC1[BH:2][O:3]1.CO/[CH:1]=N/O
bonds: broken C1–B2, O3–H4; formed C1–H4
reaction energy: 12.5 ± 0.6 kcal/mol
barrier: 52.8 ± 0.6 kcal/mol

reactant: CO/[C:1](=N/[OH:2])[BH-]1[OH+]C1C
product: CO[CH:1](N=[O:2])[BH-]1[OH+]C1C
bonds: broken O2–H3; formed C1–H3
reaction energy: 23.2 ± 0.6 kcal/mol
barrier: 78.2 ± 0.6 kcal/mol


reactant: F[B:3](F)[F:4].O=C1C=C(Br)[C:2](=[O:1])O1
product: O=C1C=C(Br)[C:2]([O:1][B:3](F)F)([F:4])O1
bonds: broken B3–F4; formed O1–B3, C2–F4
reaction energy: 5.4 ± 0.8 kcal/mol
barrier: 24.4 ± 0.9 kcal/mol

reactant: F[B:3](F)[F:4].O=C1O[C:1](=[O:2])C=C1Br
product: O=C1O[C:1]([O:2][B:3](F)F)([F:4])C=C1Br
bonds: broken B3–F4; formed C1–F4, O2–B3
reaction energy: 6.4 ± 0.8 kcal/mol
barrier: 24.6 ± 0.9 kcal/mol

reactant: F[B:3](F)[F:4].O=C1C(Br)=C[C:2](=O)[O:1]1
product: O=C(/C(Br)=C\[C:2](=O)[F:4])[O:1][B:3](F)F
bonds: broken O1–C2, B3–F4; formed O1–B3, C2–F4
reaction energy: 9.8 ± 0.8 kcal/mol
barrier: 29.8 ± 0.8 kcal/mol

reactant: F[B:3](F)[F:4].O=C1C=C(Br)[C:1](=O)[O:2]1
product: O=C(/C=C(/Br)[C:1](=O)[F:4])[O:2][B:3](F)F
bonds: broken C1–O2, B3–F4; formed C1–F4, O2–B3
reaction energy: 11.4 ± 0.8 kcal/mol
barrier: 32.4 ± 0.8 kcal/mol

reactant: F[B:3](F)[F:4].O=C1OC(=O)[C:2](Br)=[CH:1]1
product: O=C1OC(=O)[C@@:2](Br)([B:3](F)F)[C@H:1]1[F:4]
bonds: broken B3–F4; formed C1–F4, C2–B3
reaction energy: 30.6 ± 0.8 kcal/mol
barrier: 53.5 ± 0.8 kcal/mol

reactant: F[B:3](F)[F:4].O=C1OC(=[O:1])C(Br)=[CH:2]1
product: O=C1OC([O:1][B:3](F)F)=C(Br)[CH:2]1[F:4]
bonds: broken B3–F4; formed O1–B3, C2–F4
reaction energy: 23.9 ± 0.8 kcal/mol
barrier: 77.2 ± 0.8 kcal/mol


reactant: CS(=O)(C1=[CH:1]C(=O)OC1=O)=[O:2].C[OH:3]
product: CS(=O)(=C1C(=O)OC(=O)[CH:1]1[O:3]C)[OH:2]
bonds: broken O3–H4; formed C1–O3, O2–H4
reaction energy: 7.5 ± 0.9 kcal/mol
barrier: 12.9 ± 0.9 kcal/mol

reactant: C[OH:4].C[S:2](=O)([C:1]1=CC(=O)OC1=O)=[O:3]
product: C[O:4][C:1]1=CC(=O)OC1=O.C[S:2](=O)[OH:3]
bonds: broken C1–S2, O4–H5; formed C1–O4, O3–H5
reaction energy: -3.5 ± 0.9 kcal/mol
barrier: 34.0 ± 0.9 kcal/mol

reactant: CS(=O)(C1=[CH:1]C(=O)OC1=O)=[O:2].O[CH3:3]
product: CS(=O)(=C1C(=O)OC(=O)[CH:1]1[CH2:3]O)[OH:2]
bonds: broken C3–H4; formed C1–C3, O2–H4
reaction energy: -4.8 ± 0.9 kcal/mol
barrier: 52.9 ± 1.0 kcal/mol


reactant: C(=[O:3])[OH:4].C=CC1=C[C:1](=[O:2])OC1=O
product: C=CC1=C[C:1]([OH:2])([O:3]C=[O:4])OC1=O
bonds: broken O4–H5; formed C1–O3, O2–H5
reaction energy: 0.0 ± 0.5 kcal/mol
barrier: 16.3 ± 0.5 kcal/mol

reactant: O=C1OC(=O)[CH:1]=C1C=[CH2:2].O[CH:4]=[O:3]
product: O=C1OC(=O)[C@H:1]2C1=C[CH2:2][O:3][C@@H:4]2O
bonds: formed C1–C4, C2–O3
reaction energy: -3.0 ± 0.5 kcal/mol
barrier: 38.2 ± 0.5 kcal/mol

reactant: C(=[O:3])[OH:4].O=C1C=C([CH:1]=[CH2:2])C(=O)O1
product: O=C1C=C([CH:1]([CH3:2])[O:3]C=[O:4])C(=O)O1
bonds: broken O4–H5; formed C1–O3, C2–H5
reaction energy: -12.4 ± 0.5 kcal/mol
barrier: 40.0 ± 0.6 kcal/mol

reactant: O=C1OC(=O)[CH:1]=C1C=[CH2:2].O=[CH:3]O
product: O=C1OC(=O)[CH2:1]/C1=C\[CH2:2][C:3](=O)O
bonds: broken C3–H4; formed C1–H4, C2–C3
reaction energy: -25.1 ± 0.5 kcal/mol
barrier: 44.9 ± 0.5 kcal/mol


reactant: C[SH:3].O=C1OC(=O)[C:2](B(O)O)=[CH:1]1
product: C[S:3][C@@H:1]1C(=O)OC(=O)[C@H:2]1B(O)O
bonds: broken S3–H4; formed C1–S3, C2–H4
reaction energy: -19.0 ± 0.8 kcal/mol
barrier: 34.0 ± 0.9 kcal/mol

reactant: C[SH:3].O=C1C=C(B(O)O)[C:1](=O)[O:2]1
product: C[S:3][C:1](=O)/C(=C\C(=O)[OH:2])B(O)O
bonds: broken C1–O2, S3–H4; formed C1–S3, O2–H4
reaction energy: -6.6 ± 0.8 kcal/mol
barrier: 38.7 ± 0.8 kcal/mol

reactant: C[SH:3].O=C1OC(=O)[C:2](B(O)O)=[CH:1]1
product: C[S:3][C:2]1(B(O)O)C(=O)OC(=O)[CH2:1]1
bonds: broken S3–H4; formed C1–H4, C2–S3
reaction energy: -17.9 ± 0.8 kcal/mol
barrier: 42.9 ± 2.2 kcal/mol


reactant: CC(C1=[CH:1]C(=O)OC1=O)=[CH2:2].CO[CH:4]=[CH2:3]
product: CO[C@@H:4]1[CH2:2]C(C)=C2C(=O)OC(=O)[C@H:1]2[CH2:3]1
bonds: formed C1–C3, C2–C4
reaction energy: -40.6 ± 0.6 kcal/mol
barrier: 19.5 ± 0.6 kcal/mol

reactant: C=C(C)C1=[CH:2]C(=O)OC1=[O:1].CO[CH:4]=[CH2:3]
product: C=C(C)C1=C2OC(=O)[C@@H:2]1[CH2:3][C@H:4](OC)[O:1]2
bonds: formed O1–C4, C2–C3
reaction energy: 43.8 ± 0.6 kcal/mol
barrier: 52.3 ± 0.6 kcal/mol

reactant: C(=[CH2:3])[O:4][CH3:5].C=C(C)[C:2]1=[CH:1]C(=O)OC1=O
product: C=C(C)[C@:2]1([CH2:3]C=[O:4])C(=O)OC(=O)[C@H:1]1[CH3:5]
bonds: broken O4–C5; formed C1–C5, C2–C3
reaction energy: -33.9 ± 0.6 kcal/mol
barrier: 65.4 ± 2.1 kcal/mol


reactant: O=C1C=C(C#C[CH3:1])C(=O)O1.c1cc[n:2]cc1
product: O=C1OC([O-])=CC1=C=C=[CH2:1].c1cc[nH+:2]cc1
bonds: broken C1–H3; formed H3–N2
reaction energy: 28.1 ± 1.1 kcal/mol
barrier: 29.2 ± 1.1 kcal/mol


reactant: C#CC[C:2]1=[CH:1]C(=O)OC1=O.C1=[CH:3]C[CH:4]=C1
product: C#CC[C@:2]12C(=O)OC(=O)[C@H:1]1[C@H:3]1C=C[C@@H:4]2C1
bonds: formed C1–C3, C2–C4
reaction energy: -28.5 ± 0.6 kcal/mol
barrier: 11.8 ± 0.6 kcal/mol


reactant: C=C[C:4](OC)=[CH2:3].O=C1OC(=O)[CH:1]=C1c1occ[cH:2]1
product: C=C[C@@:4]1(OC)[C@@H:1]2C(=O)OC(=O)C2=C2OC=C[C@@H:2]2[CH2:3]1
bonds: formed C1–C4, C2–C3
reaction energy: -12.0 ± 0.8 kcal/mol
barrier: 33.1 ± 0.7 kcal/mol

reactant: C=C[C:4](OC)=[CH2:3].O=C1OC(=[O:1])C(c2ccco2)=[CH:2]1
product: C=C[C@@:4]1(OC)[C@@H:2]2C(=O)OC(=C2c2ccco2)[O:1][CH2:3]1
bonds: formed O1–C3, C2–C4
reaction energy: 60.2 ± 0.7 kcal/mol
barrier: 72.5 ± 0.8 kcal/mol


reactant: CSC1([NH2:1])C[O:2][C:3]1=S
product: CSC1(C[OH:2])[NH:1][C:3]1=S
bonds: broken N1–H4, O2–C3; formed N1–C3, O2–H4
reaction energy: 18.0 ± 0.6 kcal/mol
barrier: 74.5 ± 0.6 kcal/mol


reactant: CCC(=[C:1]=N)[CH2:2][CH2:3][NH2:4]
product: CCC([CH:1]=N)=[CH2:2].[CH2:3]=[NH:4]
bonds: broken C2–C3, N4–H5; formed C1–H5
reaction energy: 12.9 ± 0.6 kcal/mol
barrier: 59.3 ± 0.6 kcal/mol

reactant: CCC(=C=N)[CH2:1][CH2:2][NH2:3]
product: CCC(=C=N)[CH:1]=[CH2:2].[NH3:3]
bonds: broken C1–H4, C2–N3; formed N3–H4
reaction energy: 10.9 ± 0.6 kcal/mol
barrier: 70.4 ± 0.6 kcal/mol

reactant: CCC(=C=N)[CH2:1][CH2:2][NH2:3]
product: CCC(=C=N)[CH3:1].[CH2:2]=[NH:3]
bonds: broken C1–C2, N3–H4; formed C1–H4
reaction energy: 21.8 ± 0.6 kcal/mol
barrier: 108.0 ± 0.6 kcal/mol